Loss of acetaldehyde: 12 computed examples (gas phase, no zero-point energy; products apart; closed-shell steps only; machine-learned potential)

(barrier, reaction energy; kcal/mol)
C=COC(C)(NO)OC → CC=O.CO/C(C)=N\O: 27.1 ± 0.6, -3.8 ± 0.7
C=C=C(C#N)COCC → C=CC(=C)C#N.CC=O: 38.5 ± 0.6, -11.9 ± 0.6
C[C@H](O)OC[C@@](C)(F)Br → CC(F)(Br)CO.CC=O: 47.6 ± 0.6, +12.7 ± 0.6
C=N[C@H](S[C@@H](C)O)C(C)(C)C → C=NC(S)C(C)(C)C.CC=O: 48.3 ± 0.8, +14.8 ± 0.8
C#CC(Cl)(OCC)C(C)C → C=C=C(Cl)C(C)C.CC=O: 49.0 ± 0.7, +5.7 ± 0.7
CC(=S)[C@H]1[SiH2]N1[C@H](C)O → CC(=S)C1N[SiH2]1.CC=O: 50.1 ± 0.6, +11.5 ± 0.6
C[C@H](O)[C@H](C)/C=C\S → C/C=C\CS.CC=O: 51.2 ± 0.6, +15.8 ± 0.6
C=COC(C)(NO)OC → C=C(NO)OC.CC=O: 54.3 ± 0.7, +9.5 ± 0.6
CC(=O)[C@H](C)[C@H](C)[SiH3] → C/C=C(/C)[SiH3].CC=O: 75.8 ± 0.6, +26.9 ± 0.6
C=C=C(C#N)COCC → C=C=C(C)C#N.CC=O: 78.9 ± 2.1, +1.6 ± 0.6
C[C@H](O)[C@@H]1CCC1=N → CC=O.CCC=C=N: 83.8 ± 0.6, +23.0 ± 0.6
C[C@H](O)[C@@H]1CCC1=N → CC=O.N=C1CCC1: 92.0 ± 0.6, +19.3 ± 0.6